Calculated reactions (electronic energies, gas phase; relative to separate molecules; closed-shell steps only; machine-learned potential)

# C/N=C(/O)C1(OC)CCO1
1. CNC(=O)C1(OC)CCO1; Ea = 31.8 ± 0.7 kcal/mol
2. C=N/C(O)=C(/OC)OCC; Ea = 68.4 ± 0.7 kcal/mol

# ClCNN1CC1.O=C1[BH2-][SH+]C1
1. OC1(N(CCl)N2CC2)[BH2-][SH+]C1; Ea = 29.9 ± 0.8 kcal/mol

# O=C1CC=C(Br)C1=O
1. O=C=C(Br)/C=C\C=O; Ea = 71.0 ± 2.1 kcal/mol
2. O=C1C(O)=CC=C1Br; Ea = 78.6 ± 0.6 kcal/mol
3. O=C1C=CC(Br)=C1O; Ea = 96.4 ± 0.6 kcal/mol
4. Br.O=C1C#CCC1=O; Ea = 102.1 ± 0.6 kcal/mol

# C=CCC1=CS1.CPC=C=CO
1. C=CC[C@@]1(C=S)/C(=C\O)[C@@H]1PC; Ea = 14.2 ± 0.8 kcal/mol
2. C=CC[C@@]1(C=S)/C(=C/PC)[C@@H]1O; Ea = 19.7 ± 0.8 kcal/mol
3. C/P=C\C(=C/O)CCCC1=CS1; Ea = 23.9 ± 0.8 kcal/mol